Calculated reactions, lowest barriers found (gas phase, no zero-point energy; products apart; ±0.6 kcal/mol)

C[C@@H](CCl)[C@H](O)NS
* CC(C=O)CCl.NS, energy change 15.2 kcal/mol, Ea = 46.3 kcal/mol
* CC(/C=N/S)CCl.O, energy change 10.7 kcal/mol, Ea = 57.2 kcal/mol
* CC(/C=N\S)CCl.O, energy change 11.3 kcal/mol, Ea = 59.5 kcal/mol
* C/C(=C\NS)CCl.O, energy change 14.5 kcal/mol, Ea = 62.0 kcal/mol
* C=C(C)C(O)NS.Cl, energy change 17.9 kcal/mol, Ea = 63.4 kcal/mol